Easiest reactions found, calculated (gas phase, electronic energies; reactants and products apart; closed-shell steps only; ±0.03 eV)

# C=C1O[C@@H](C)C[C@@]1(C)N

| product | barrier (eV) | reaction energy (eV) | kind |
|---|---|---|---|
| C=CCC(C)(N)C(C)=O | 2.47 | 0.10 |  |
| C=CCC(C)(N)C(=C)O | 2.87 | 0.53 |  |
| C[C@H]1C[C@@]2(C)N[C@@]2(C)O1 | 2.92 | 0.45 |  |
| C#C[C@](C)(N)C[C@H](C)O | 3.75 | 1.19 |  |

# [SiH3]C1(S/C=C\Cl)CCC1

| product | barrier (eV) | reaction energy (eV) | kind |
|---|---|---|---|
| S=CCCl.[SiH3]C1=CCC1 | 2.16 | 1.16 |  |
| S=CCCl.[SiH2]=C1CCC1 | 2.58 | 2.00 |  |
| S/C=C\Cl.[SiH2]=C1CCC1 | 3.37 | 1.91 |  |
| [SiH3][C@]12C[C@H](C1)[C@@H](CCl)S2 | 4.32 | -0.71 |  |

# C=COC(=O)Cl.CC(C)OCBr

| product | barrier (eV) | reaction energy (eV) | kind |
|---|---|---|---|
| C=CO[C@@](O)(Cl)[C@H](Br)OC(C)C | 3.77 | -0.04 | addition |
| CC(C)OC(Br)CCOC(=O)Cl | 3.97 | -1.34 | addition |
| CC(C)(CCOC(=O)Cl)OCBr | 4.11 | -1.11 | addition |

# C=C=C(C)C(C)(O)CBr

| product | barrier (eV) | reaction energy (eV) | kind |
|---|---|---|---|
| CC#CC.CC(=O)CBr | 1.96 | 0.50 |  |
| C/C(O)=C\Br.CC#CC | 2.80 | 0.97 |  |
| C=C[C@@]1(C)O[C@]1(C)CBr | 2.93 | -0.08 |  |
| C=C=C(C)C(=C)CBr.O | 2.94 | 0.57 | loss of water |
| C=C=C(C)/C(C)=C\Br.O | 3.11 | 0.74 | loss of water |
| C#C/C(C)=C(\C)CBr.O | 3.22 | 0.58 | loss of water |
| C=C=CC.CC(=O)CBr | 3.72 | 0.68 |  |
| C=C=C(C)C(C)=O.CBr | 3.86 | 0.37 | loss of bromomethane |
| C.C=C=C(C)C(=O)CBr | 3.96 | 0.35 | loss of methane |

# CCN(C)C(C)SCN

| product | barrier (eV) | reaction energy (eV) | kind |
|---|---|---|---|
| C=CN(C)CC.NCS | 1.85 | 0.67 |  |
| C=C.CNC(C)SCN | 3.12 | 0.73 | loss of ethylene |
| C/C=N\CC.CSCN | 3.69 | 0.44 |  |

# SCCc1cooo[nH]1

| product | barrier (eV) | reaction energy (eV) | kind |
|---|---|---|---|
| O=C/C(CCS)=[NH+]\O[O-] | 0.11 | -1.08 | ring opening |

# CC/C(O)=C/C(N)OC

| product | barrier (eV) | reaction energy (eV) | kind |
|---|---|---|---|
| CCC(=O)/C=C/N.CO | 1.07 | 0.25 | loss of methanol |
| CCC(=O)CC(N)OC | 3.01 | -0.30 | [1,3] hydrogen shift |
| CC/C(O)=C/C=O.CN | 3.50 | 0.02 | loss of methylamine |
| CC[C@@H](O)[C@H]1N[C@H]1OC | 3.79 | 0.90 |  |

# C1N=C2CCC(S1)S2

| product | barrier (eV) | reaction energy (eV) | kind |
|---|---|---|---|
| C=NC(=S)CCC=S | 1.35 | 0.22 |  |
| C=N[C-]1CCC2S[S+]12 | 1.38 | 0.71 | [1,4] shift of a group |
| SC1CC=C=NCS1 | 1.82 | 0.69 |  |